Computed activation energies (electronic energies, gas phase; closed-shell steps only; ±0.6 kcal/mol)

reactant: C[C@@H]1C[C@@H](O)NN=C1Cl
product: CC(CC=O)/C(Cl)=N\N
barrier: 43 kcal/mol

reactant: C[C@@H]1C[C@@H](O)NN=C1Cl
product: C[C@H](CC=O)[C@@H](Cl)N=N
barrier: 50 kcal/mol

reactant: C[C@@H]1C[C@@H](O)NN=C1Cl
product: CC1CC=NN=C1Cl.O
barrier: 59 kcal/mol

reactant: C[C@@H]1C[C@@H](O)NN=C1Cl
product: CC1C=CNN=C1Cl.O
barrier: 61 kcal/mol

reactant: C[C@@H]1C[C@@H](O)NN=C1Cl
product: CC(CC=O)[C-](Cl)[NH+]=N
barrier: 62 kcal/mol

reactant: C[C@@H]1C[C@@H](O)NN=C1Cl
product: CC(/C=C\O)/C(Cl)=N\N
barrier: 78 kcal/mol